Easiest reactions found, calculated (gas phase, electronic energies; reactants and products apart; closed-shell steps only)

O=C(F)CC1=CC(F)NCN1

| product | barrier (eV) | reaction energy (eV) | kind |
|---|---|---|---|
| F.O=C(F)CC1=CC=NCN1 | 1.54 ± 0.03 | 0.49 ± 0.03 | loss of hydrogen fluoride |
| O=C(F)CC1=CC(F)[NH2+]C[N-]1 | 2.44 ± 0.03 | 1.50 ± 0.03 | hydrogen shift |
| C=NC(F)/C=C(\N)CC(=O)F | 2.68 ± 0.03 | 0.64 ± 0.03 |  |
| C=NC(F)CC(=N)CC(=O)F | 2.99 ± 0.03 | 0.63 ± 0.03 |  |
| O[C@]1(F)CC2=NCN[C@H](F)[C@@H]21 | 3.03 ± 0.03 | 1.23 ± 0.03 |  |
| O=C(F)CC1=NCNC(F)C1 | 3.30 ± 0.03 | -0.12 ± 0.03 |  |
| O/C(F)=C/C1=CC(F)NCN1 | 3.41 ± 0.03 | 1.00 ± 0.03 | [1,3] hydrogen shift |
| N=CNC(/C=C/F)CC(=O)F | 4.04 ± 0.04 | 0.56 ± 0.03 |  |

N#C/C(=C(/F)Cl)C1CN1

| product | barrier (eV) | reaction energy (eV) | kind |
|---|---|---|---|
| N#C/C(CC=N)=C(/F)Cl | 2.40 ± 0.09 | -0.75 ± 0.03 |  |
| C1=NC1.N=C=C=C(F)Cl | 3.14 ± 0.03 | 2.98 ± 0.03 |  |
| C=N/C=C(/C#N)C(F)Cl | 3.33 ± 0.09 | -0.64 ± 0.03 |  |
| N=C1/C(=C(/F)Cl)C2CN12 | 3.92 ± 0.03 | 0.85 ± 0.03 |  |

C1CNSC1.CN(O)C=O

| product | barrier (eV) | reaction energy (eV) | kind |
|---|---|---|---|
| CN(O)[C@H](O)[C@@H]1CCNS1 | 3.05 ± 0.03 | -0.29 ± 0.03 | addition |
| CN(O)[C@H](O)[C@H]1CCSN1 | 3.35 ± 0.03 | -0.16 ± 0.03 | addition |